Isomers, calculated energies in kcal/mol (gas phase, no zero-point energy; best shapes found; from a machine-learned potential)

O=C1NN=C1C=S < O=C1NNC1=C=S < OC1=NNC1=C=S < N=C([O-])C(=N)C#[S+]
0.0, 4.8 ± 0.5, 19.0 ± 0.5, 33.8 ± 2.2

C=C(C=C=O)O/C=C\C < C=C1O[C@H]2[C@@H]1C(=O)[C@H]2C < C=C[C@H]1OC(=C)[C@H]1C=O
0.0, 3.0 ± 0.4, 6.5 ± 0.4